Computed reactions and barriers (electronic energies, gas phase; reactants and products apart; closed-shell steps only)

C/C=C\[N:3]=[S:4].OC(=[O:1])[OH:2]>>C/C=C\[NH:3][S:4][O:1]C(O)=[O:2]
broken O2–H5; formed O1–S4, H5–N3
Ea = 4.9 ± 2.1 kcal/mol, ΔE = -19.5 ± 2.1 kcal/mol

C/[CH:2]=C\N=[S:3].O=C(O)[OH:1]>>C[CH:2](/C=N\[SH:3])[O:1]C(=O)O
broken O1–H4; formed O1–C2, H4–S3
Ea = 27.6 ± 2.1 kcal/mol, ΔE = -25.0 ± 2.1 kcal/mol

C/[CH:3]=[CH:4]\N=S.OC(=[O:1])[OH:2]>>C[CH:3]([O:1]C(O)=[O:2])[CH2:4]N=S
broken O2–H5; formed O1–C3, H5–C4
Ea = 29.3 ± 2.1 kcal/mol, ΔE = -8.8 ± 2.1 kcal/mol

C/C=C\[N:3]=[S:4].OC(=[O:1])[OH:2]>>C/C=C\[N:3]([O:1]C(O)=[O:2])[SH:4]
broken O2–H5; formed O1–N3, H5–S4
Ea = 32.3 ± 2.1 kcal/mol, ΔE = 20.3 ± 2.1 kcal/mol

C/[CH:3]=C\N=[S:4].O[C:2](O)=[O:1]>>C[CH:3]1C=N[S:4][O:1][C:2]1(O)O
formed O1–S4, C2–C3
Ea = 38.6 ± 2.1 kcal/mol, ΔE = -15.1 ± 2.1 kcal/mol

* * *

C([C@:3]12C[C@:2]1([CH3:1])C2)=[O:4]>>C(=[C:3]1C[C:2](=[CH2:1])C1)[OH:4]
broken C1–H5, C2–C3; formed O4–H5
Ea = 41.3 ± 0.3 kcal/mol, ΔE = -1.3 ± 0.3 kcal/mol

C[C@:1]12[CH2:2][C@:3]1(C=O)[CH2:4]2>>C[C:1]([C:3](C=O)=[CH2:2])=[CH2:4]
broken C1–C2, C3–C4
Ea = 42.7 ± 0.3 kcal/mol, ΔE = -21.7 ± 0.3 kcal/mol

C[C@:1]12C[C@:2]1(C=[O:3])[CH2:4]2>>C[C:1]1=[CH:4]/[C:2](=C\[OH:3])C1
broken C1–C2, C4–H5; formed O3–H5
Ea = 63.8 ± 0.3 kcal/mol, ΔE = -4.2 ± 0.3 kcal/mol

C[C@@]12C[C@@:2]1([CH:3]=O)[CH2:1]2>>CC1([CH3:1])C[C:2]1=[C:3]=O
broken C1–C2, C3–H4; formed C1–H4
Ea = 72.0 ± 0.3 kcal/mol, ΔE = -4.9 ± 0.3 kcal/mol

C[C@:1]12C[C@:2]1([CH:3]=O)C2>>C[CH:1]1C[C:2](=[C:3]=O)C1
broken C1–C2, C3–H4; formed C1–H4
Ea = 91.4 ± 2.0 kcal/mol, ΔE = -9.9 ± 0.3 kcal/mol

* * *

SC#C[C:2](CS)([NH2:1])[OH:3]>>SC#C[C:2](CS)=[O:3].[NH3:1]
broken N1–C2, O3–H4; formed N1–H4
Ea = 38.7 ± 0.6 kcal/mol, ΔE = 9.2 ± 0.6 kcal/mol

NC(O)(CS)[C:1]#C[SH:2]>>NC(O)(CS)[CH:1]=C=[S:2]
broken S2–H3; formed C1–H3
Ea = 45.8 ± 0.6 kcal/mol, ΔE = -14.2 ± 0.6 kcal/mol

SC#C[C:2](CS)([NH2:1])[OH:3]>>SC#C[C:2](CS)=[NH:1].[OH2:3]
broken N1–H4, C2–O3; formed O3–H4
Ea = 52.0 ± 0.6 kcal/mol, ΔE = 10.8 ± 0.6 kcal/mol

OC(C[SH:4])([NH2:1])[C:2]#[C:3]S>>O[C@]12C[S:4][C@@H:3](S)[C-:2]1[NH2+:1]2
broken S4–H5; formed N1–C2, C3–S4, C3–H5
Ea = 55.3 ± 0.6 kcal/mol, ΔE = 22.0 ± 0.6 kcal/mol

N[C:1](O)(C#CS)[CH2:2][SH:3]>>N[CH:1](O)C#CS.[CH2:2]=[S:3]
broken C1–C2, S3–H4; formed C1–H4
Ea = 105.1 ± 0.6 kcal/mol, ΔE = 32.5 ± 0.6 kcal/mol

* * *

COCC[C@H:1]([C@@H](C)S)[CH2:2][F:3]>>COCC[C:1](C(C)S)=[CH2:2].[FH:3]
broken C1–H4, C2–F3; formed F3–H4
Ea = 61.5 ± 0.7 kcal/mol, ΔE = 10.7 ± 0.7 kcal/mol

COCC[C@@H](CF)[C@@H:1]([CH3:2])[SH:3]>>COCCC(CF)[CH:1]=[CH2:2].[SH2:3]
broken C1–S3, C2–H4; formed S3–H4
Ea = 71.0 ± 0.7 kcal/mol, ΔE = 21.9 ± 0.7 kcal/mol

COCC[C@@H:1](CF)[C@@H:2](C)[SH:3]>>COCC/[C:1](CF)=[CH:2]\C.[SH2:3]
broken C1–H4, C2–S3; formed S3–H4
Ea = 71.1 ± 0.7 kcal/mol, ΔE = 19.1 ± 0.7 kcal/mol

COCC[C@@H:1](CF)[C@@H:2](C)[SH:3]>>COCC[CH2:1]CF.C[CH:2]=[S:3]
broken C1–C2, S3–H4; formed C1–H4
Ea = 77.7 ± 0.7 kcal/mol, ΔE = 21.3 ± 0.7 kcal/mol

COCC[C@@H](CF)[C@@H:1]([CH3:2])[SH:3]>>COCCC(CF)[CH:1]=[S:3].[CH4:2]
broken C1–C2, S3–H4; formed C2–H4
Ea = 90.4 ± 0.7 kcal/mol, ΔE = 19.6 ± 0.7 kcal/mol

COCC[C@@H](CF)[C@@H:1]([CH3:2])[SH:3]>>COCCC(CF)[CH2:1][CH2:2][SH:3]
broken C1–S3, C2–H4; formed C1–H4, C2–S3
Ea = 94.0 ± 0.7 kcal/mol, ΔE = 2.5 ± 0.7 kcal/mol